Loss of hydrogen bromide: 12 computed examples (gas phase, electronic energies; closed-shell steps only; ±0.7 kcal/mol)

(barrier; kcal/mol)
- S[C@@]1(Br)C[C@@H]1Cl → Br.S=C1CC1Cl: 52
- C/C=C(/Br)NC → Br.CC=C=NC: 33
- CCO[C@@H](C)[C@@H](C)CBr → Br.CCOC(C)=C(C)C: 66
- C=C1C(=O)[C@@H]1[C@@](C)(Br)OC → Br.C=C1C(=O)/C1=C(\C)OC: 34
- C=CCC(=C)[C@@H](O)[C@H](C)Br → Br.C=CCC(=C)/C(O)=C/C: 58
- C=C(C)C(C)(C)Br → Br.C=C(C)C(=C)C: 42
- O=C(Br)C#CO → Br.O=C=C=C=O: 25
- C=C(C)CC(C)(O)Br → Br.C=C(C)CC(C)=O: 30
- CC(=O)C(C)(Cl)C(C)(C)Br → Br.C=C(C)C(C)(Cl)C(C)=O: 50
- CC1=C(CN=O)CC1(Cl)Br → Br.CC1=C(Cl)C/C1=C\N=O: 42
- C=CCC(=C)[C@@H](O)[C@H](C)Br → Br.C=CCC(=C)C(O)C=C: 62
- C[C@@H](Br)[C@](C)(CO)[C@@H](N)O → Br.C[C@H]1O[C@H](N)[C@@]1(C)CO: 52